Addition, calculated (gas phase, electronic energies; relative to separate molecules; closed-shell steps only; from a machine-learned potential, ±0.8 kcal/mol)

(barrier; kcal/mol)
C1=C[SiH2]1.NC#CO | N=C=C(O)C1C[SiH2]1 | 18.0
CC1CC=C1Br.N=C1CP1 | CC1=C(Br)[C@@H]([C@]2(N)CP2)C1 | 25.2
CC1C(N)=C1Cl.N#CC/C=N/O | C[C@@H]1C(=N)[C@]1(Cl)C(=N)C/C=N/O | 26.6
FC#CN1N=CS1.NS[C@@H]1C[C@H]1N | NS[C@@H]1C[C@H]1[NH2+]/C(=[C-]/F)N1N=CS1 | 27.1
C#COC(C)P.C/C=C1/CB1C | CB1C=C1[C@@H](C)/C=C/O[C@H](C)P | 27.4
C=C1SC1(C)N.CP/C=C(\O)F | CP[C@@H](C[C@H]1S[C@@]1(C)N)C(=O)F | 28.0
F/C=C/CNS.OCCC(=S)Br | OCC[C@@](S)(Br)[C@@H](F)/C=C\NS | 28.0
C=CC(=S)CC.ClCC1CC=N1 | C=C=C(CC)S[C@@H]1C[C@@H](CCl)N1 | 30.0
CC(=O)NN.CC12NC1=C2F | C=C(NN)O[C@@]1(F)[C@H]2N[C@]21C | 31.5
C=C=CC1C=C1.CC1=CC1=S | C=C[C@@H](C1C=C1)[C@H]1C(=C)C1=S | 36.3
CC1=C2SNC2=CO1.O/N=C1\CCO1 | CC1=C2SN[C@@]2([C@]2(N=O)CCO2)CO1 | 38.6
CC(N)COP.FC#C/C=C/S | CC(N)COPC(F)=C=CCS | 40.4
C/N=C(/O)NBr.C=CC1CC1=S | C[C@@H]([C@H]1CC1=S)N(C)/C(O)=N\Br | 40.9
C=C1CC1(C)C.CC(Br)/C=C/O | C/C(Br)=C/[C@@H](O)[C@@]1(C)CC1(C)C | 41.9
COC1C=C1C.O=C1CC(S)O1 | CO[C@@H]1C[C@]1(C)OC1=C[C@H](S)O1 | 45.0
C=C([SiH3])CO.N=C1OCC1Br | O/C=C(\[SiH3])CN[C@@H]1OC[C@H]1Br | 45.4
CCCOC=N.ONCOP | CCCOCNPOCNO | 47.5
C=C1CC1(C)C.CC(Br)/C=C/O | C[C@@H](Br)C[C@@H](O)CC1=CC1(C)C | 47.9
C/C(F)=C1/CS1.NC/C(O)=C/S | C[C@@H](F)[C@@]1(O/C(=C\S)CN)CS1 | 49.7
FC1C=CN=C1.N[C@@]1(F)C[C@H]1Cl | N[C@@]1(F)[C@H]([C@@H]2C=NC[C@@H]2F)[C@H]1Cl | 50.5
C=C(Br)CNN.C=C1CSSC1 | C=C(Br)CN(N)C1(C)CSSC1 | 52.5
C=C(Br)OCF.NC1CSN1 | FCO[C-](Br)C[NH2+]C1CSN1 | 53.9
C=C(N)C(N)=S.CSSC(C)O | CSS[C@@H](C)OC[C@H](N)C(N)=S | 56.1
C[C@@]1(P)C[C@H]1F.N=C(F)N=C=S | C[C@]1(P)[C@H](F)[C@H]1N/C(F)=N\C=S | 71.5
C=CCC(C)F.CC(C#N)CBr | C[C@@H](F)C[C@H](C)[C@](C)(C#N)CBr | 81.5